[R]CN=C=O with hydrogen bromide (addition): computed barriers against R (electronic energies, gas phase; relative to separate molecules; lowest routes found; ±0.6 kcal/mol)

R = acetoxy: Br.CC(=O)OCN=C=O → CC(=O)OCNC(=O)Br

| R | barrier relative to R = H (kcal/mol) | reaction energy (kcal/mol) |
|---|---|---|
| acetoxy | 0 | -18 |
| hydroxymethyl | 0 | -17 |
| 4-fluorophenyl | -1 | -17 |
| mercapto | 1 | -17 |
| oxiranyl | 2 | -16 |
| cyclopropyl | -1 | -16 |
| trifluoromethyl | 3 | -17 |
| dimethylamino | 0 | -16 |
| H | 0 | -16 |
| difluoromethyl | 4 | -17 |
| tert-butyl | -2 | -17 |
| isopropyl | -2 | -17 |
| carbamoyl | -1 | -17 |
| 2-furyl | -1 | -17 |
| vinyl | 0 | -17 |
| phenyl | -2 | -17 |
| 4-pyridyl | 0 | -17 |
| chloro | 3 | -17 |
(R = H: 17 kcal/mol)